Calculated reactions and barriers (gas phase, electronic energies; relative to separate molecules; ±0.6 kcal/mol)

reactant: C[NH:2]C.N#CC1=[CH:1]C1
product: C[NH+:2](C)[CH:1]1C[C-]1C#N
bonds: formed C1–N2
reaction energy: 0.7 kcal/mol
barrier: 9.3 kcal/mol